Calculated start, saddle point and product (gas phase, electronic energies; ±0.6 kcal/mol)

CS/C([O-])=C/CC#N → C=CC(=O)SC.[C-]#N (dissociation)

Start (Å)
C 0.308 0.328 1.042
C -0.771 1.097 1.745
C 0.162 0.073 -0.296
O -0.782 0.339 -1.069
C -1.315 0.420 2.931
N -1.730 -0.095 3.882
H 1.184 -0.002 1.578
H -0.460 2.094 2.078
H -1.587 1.234 1.033
C 0.977 -1.240 -2.613
S 1.674 -0.767 -1.024
H 1.652 -0.954 -3.418
H 0.781 -2.310 -2.664
H 0.040 -0.684 -2.689

Saddle point (Å), 26.5 kcal/mol above the start
C 0.453 0.612 0.908
C -0.484 1.381 1.546
C 0.182 0.042 -0.375
O -0.821 0.152 -1.055
C -1.837 0.334 3.017
N -2.278 -0.154 3.988
H 1.388 0.349 1.384
H -0.213 1.959 2.412
H -1.358 1.699 1.005
C 0.978 -1.412 -2.597
S 1.614 -0.929 -0.987
H 1.572 -0.968 -3.392
H 0.985 -2.495 -2.693
H -0.046 -1.038 -2.643

Product (Å), 19.9 kcal/mol from the start
C -0.053 0.216 0.715
C -1.060 0.865 1.308
C -0.117 -0.180 -0.700
O -1.033 0.029 -1.462
C -0.365 1.501 4.535
N -0.126 1.647 5.676
H 0.842 -0.043 1.266
H -0.988 1.149 2.359
H -1.942 1.107 0.728
C 0.969 -1.383 -2.925
S 1.376 -1.043 -1.207
H 1.689 -0.901 -3.580
H 0.971 -2.456 -3.097
H -0.027 -0.977 -3.099

Bond lengths, start to saddle to product (Å; atoms in order): C2–C5 1.47, 2.26, 3.36